Calculated reactions and barriers (gas phase, electronic energies; reactants and products apart; closed-shell steps only)

OB(O)COCOC[CH:1]1[CH2:2][CH2:3][CH2:4]1 → OB(O)COCOC[CH:1]=[CH2:4].[CH2:2]=[CH2:3] (retro-[2+2] cycloaddition): broken C1–C2, C3–C4; reaction energy 28 ± 1 kcal/mol   Ea = 69 ± 2 kcal/mol

OB(O)CO[CH2:1][O:2][CH2:3]C1CCC1 → C1CC([CH:3]=[O:2])C1.OB(O)CO[CH3:1] (fragmentation): broken C1–O2, C3–H4; formed C1–H4; reaction energy 9 ± 1 kcal/mol   Ea = 82 ± 1 kcal/mol

OB(O)[CH2:1][O:2][CH2:3]OCC1CCC1 → C1CC(CO[CH3:3])C1.OB(O)[CH:1]=[O:2] (fragmentation): broken C1–H4, O2–C3; formed C3–H4; reaction energy 15 ± 1 kcal/mol   Ea = 83 ± 1 kcal/mol

OB(O)CO[CH2:1][O:2][CH2:3]C1CCC1 → C1CC([CH3:3])C1.OB(O)CO[CH:1]=[O:2] (fragmentation): broken C1–H4, O2–C3; formed C3–H4; reaction energy -11 ± 1 kcal/mol   Ea = 105 ± 2 kcal/mol

CC(C)/[C:1](OC[SiH2][SH:3])=[CH:2]/N → CC(C)[C:1]1([CH2:2]N)OC[SiH2][S:3]1 (rearrangement): broken S3–H4; formed C1–S3, C2–H4; reaction energy -13 ± 1 kcal/mol   Ea = 31 ± 1 kcal/mol

CC(C)/C(=C/N)[O:1][CH2:2][SiH2][SH:3] → CC(C)/C(=C/N)[OH:1].[SiH2]1[CH2:2][S:3]1 (fragmentation): broken O1–C2, S3–H4; formed O1–H4, C2–S3; reaction energy 14 ± 1 kcal/mol   Ea = 55 ± 1 kcal/mol

CC(C)/[C:1](=C/N)[O:2]C[SiH2:3]S → CC(C)/[CH:1]=C/N.S[SiH:3]1C[O:2]1 (fragmentation): broken C1–O2, Si3–H4; formed C1–H4, O2–Si3; reaction energy 4 ± 1 kcal/mol   Ea = 81 ± 1 kcal/mol

C/[CH:3]=C1\CO[NH:4]1.C[C:1]1=[CH:2]C(=O)O1 → C[C@@:1]1([C@@H:3](C)C2=[N:4]OC2)OC(=O)[CH2:2]1 (addition): broken N4–H5; formed C1–C3, C2–H5; reaction energy -53 ± 1 kcal/mol   Ea = 16 ± 1 kcal/mol

CCC(=C=[CH2:1])C(CC)=[O:2] → CC/C(C#[CH:1])=C(\CC)[OH:2] ([1,5] hydrogen shift): broken C1–H3; formed O2–H3; reaction energy 10 ± 1 kcal/mol   Ea = 48 ± 1 kcal/mol

CCC(=O)[C:2](=C=[CH2:1])[CH2:3][CH3:4] → CCC(=O)[C:2]#C[CH3:1].[CH2:3]=[CH2:4] (loss of ethylene): broken C2–C3, C4–H5; formed C1–H5; reaction energy 30 ± 1 kcal/mol   Ea = 65 ± 1 kcal/mol

C=[C:1]=C(C(CC)=[O:3])[CH2:2]C → C=[C:1]1/C(=C(\CC)[OH:3])[CH:2]1C (rearrangement): broken C2–H4; formed C1–C2, O3–H4; reaction energy 25 ± 1 kcal/mol   Ea = 68 ± 2 kcal/mol

CC1N=C2O[N:1](C)[N:2]2N1 → CC1N=C(O[N-:1]C)[N:2]=[NH+]1 (ring opening): broken N1–N2; reaction energy -4 ± 2 kcal/mol   Ea = 11 ± 1 kcal/mol

CC1N=[C:1]2[O:2][N:3](C)[N:4]2N1 → CC(N=[C:1]=[O:2])N/[N:4]=[N:3]/C (rearrangement): broken C1–N4, O2–N3; reaction energy -72 ± 1 kcal/mol   Ea = 16 ± 1 kcal/mol

CC1N=[C:1]2[O:2][N:3](C)[N:4]2N1 → CC(N=[C:1]=[O:2])N/[N:4]=[N:3]\C (rearrangement): broken C1–N4, O2–N3; reaction energy -71 ± 1 kcal/mol   Ea = 18 ± 2 kcal/mol

C=CC/[CH:1]=C(\[O-])[NH2:2] → C=CC[CH2:1]C([O-])=[NH:2] ([1,3] hydrogen shift): broken N2–H3; formed C1–H3; reaction energy -14 ± 1 kcal/mol   Ea = 43 ± 1 kcal/mol